Calculated relative energies of isomers, kcal/mol (electronic energies, gas phase; best shapes found)

C=C1CCCC(=O)C1  0.0
O=C1CCCC12CC2  7.2 ± 0.3
OC1=CCCC12CC2  21.3 ± 0.3
O=C=CCCC1CC1  33.7 ± 0.3

C=CC1(O)OC(=O)C=C1CC  0.0
C=CC1(O)OC(=O)C/C1=C\C  4.1 ± 0.5
CCC1=CC(=O)C=CC1(O)O  4.9 ± 0.5
C=CC1(O)OC(O)=C/C1=C\C  22.1 ± 0.5
C=CC(O)(O)/C(C=C=O)=C/C  32.9 ± 0.5
C=CC(O)(O)C1=CC(=O)C1C  34.3 ± 0.5
C=C[C@]1(C=C=O)[C@@H](C)C1(O)O  44.0 ± 0.5
C=CC(O)(O)C1(C=C)CC1=O  55.2 ± 0.5

CC(=O)/C=C/C(O)F  0.0
C=C(O)/C=C/C(O)F  9.2 ± 0.6
C/C(O)=C/[C@H]1O[C@H]1F  21.0 ± 0.6
CC(O)=C=CC(O)F  25.1 ± 0.6

COc1ccc(/C=C/CN=C=S)cc1  0.0
COc1ccc(/C=C\CN=C=S)cc1  1.0 ± 1.0
C=CC(SC#N)c1ccc(OC)cc1  5.8 ± 1.0
C=C/C=C1/C=CC(OC)=CC1N=C=S  25.5 ± 1.0
C=C/C=C1\C=CC(OC)=CC1N=C=S  27.4 ± 1.0
C=C[C@H]1SC2=N[C@@H]3C=C1[C@H]2C=C3OC  79.1 ± 1.0

SCCC1=NC=COC1  0.0
C/C(CCS)=N\C=C=O  5.7 ± 0.6
O=CC1CC(CCS)=N1  8.7 ± 0.6
C=C(CCS)/N=C\C=O  9.3 ± 0.6

CC1=C(C)C(C)NCC1=O  0.0
CC1=C(C)C(C)=C(O)CN1  8.3 ± 0.7
CC1=C(C)C(C)NC=C1O  11.9 ± 0.7
C/C=N/CC(=O)/C(C)=C/C  16.6 ± 0.7
C/C=N\CC(=O)/C(C)=C/C  18.9 ± 0.7
C=C/C(C)=C(/C)C(=O)CN  19.4 ± 0.7
CC1=C(C)[C@]2(O)CN2[C@H]1C  22.6 ± 0.7
C=C1[C@]2(O)CN[C@H](C)[C@]12C  37.7 ± 0.7